Computed reactions, easiest found (gas phase, no zero-point energy; reactants and products apart; ±3 kJ/mol)

product, reaction energy, barrier (kJ/mol)

O=C(F)C[N+](=O)[O-].O=COO
O=C(F)/C=[N+](/[O-])O.O=COO	+42	149